Ring closure (ring of 5), calculated (gas phase, electronic energies; closed-shell steps only; from a machine-learned potential)

barrier, reaction energy in kcal/mol
- C=CN/C(BC)=C/[SiH3] → C/[BH-]=C1\[NH+]=CCC1[SiH3]: 49.4 ± 0.6, -1.3 ± 0.6
- CP(C#N)/C=C(\Br)CN → CP1=C=NC(Br)(CN)C=1: 90.7 ± 2.1, 67.2 ± 2.1
- CC(N)OC(=C=S)C#N → CC1[NH2+]C([S-])=C(C#N)O1: 3.0 ± 0.6, -3.2 ± 0.6
- C#CC(=S)C#CNN=O → C#CC(=S)c1[c-][nH+]no1: 10.9 ± 0.6, -5.7 ± 0.7
- BC1CC(=O)N(N=C=S)C1 → O=C1CC2[BH2-]N(C#[S+])N1C2: 12.4 ± 0.7, 6.3 ± 0.7